Computed activation energies (electronic energies, gas phase; relative to separate molecules; closed-shell steps only; from a machine-learned potential)

Start: CNCCOC(C)N
1. C=CN.CNCCO; barrier 58.3 ± 0.6 kcal/mol
2. CC=N.CNCCO; barrier 58.9 ± 0.6 kcal/mol

Start: SC1=C(S)SCC1
1. [S-]C1CCSC1=[SH+]; barrier 40.0 ± 0.5 kcal/mol  ([1,2] hydrogen shift)
2. S=C1CCSC1=S.[H][H]; barrier 46.2 ± 0.5 kcal/mol  (loss of hydrogen)
3. [S-]C1=C(S)CC[SH+]1; barrier 48.9 ± 0.5 kcal/mol  ([1,3] hydrogen shift)
4. S=C1SCCC1S; barrier 56.3 ± 0.5 kcal/mol  ([1,3] hydrogen shift)
5. S=C(S)C1(S)CC1; barrier 64.8 ± 2.1 kcal/mol  ([1,3] shift of a group)
6. C/C=C(/S)C(=S)S; barrier 71.8 ± 0.5 kcal/mol
7. S=C1SCC=C1S.[H][H]; barrier 77.0 ± 0.5 kcal/mol  (loss of hydrogen)

Start: COC(=O)/C=C\CCl.c1ccoc1
1. COC(=O)[C@@H]1[C@H](CCl)[C@@H]2C=C[C@H]1O2; barrier 19.1 ± 0.9 kcal/mol  ([4+2] cycloaddition)
2. COC1=C[C@@H](CCl)[C@@H]2C=CO[C@@H]2O1; barrier 39.3 ± 0.9 kcal/mol  ([4+2] cycloaddition)
3. CO[C@@H]1C=CO[C@@H]1[C@H](C=C=O)CCl; barrier 43.8 ± 0.9 kcal/mol
4. CO[C@@H]1OC=C[C@@H]1[C@@H](C=C=O)CCl; barrier 78.0 ± 0.9 kcal/mol
5. CO/C(=C/CCCl)Oc1ccoc1; barrier 79.3 ± 0.9 kcal/mol  (addition)

Start: CB(O)CBr
1. CCB(O)Br; barrier 57.3 ± 0.3 kcal/mol
2. CB(Br)CO; barrier 62.3 ± 0.3 kcal/mol
3. C.O=BCBr; barrier 66.2 ± 0.3 kcal/mol  (loss of methane)
4. CB=O.CBr; barrier 68.3 ± 0.4 kcal/mol  (loss of bromomethane)

Start: C#CC/C=C/C(=O)OC.FB(F)F
1. C#CC/C=C/C(=O)F.COB(F)F; barrier 30.6 ± 0.9 kcal/mol

Start: C=CC(=O)OC.Cl
1. CO/C(O)=C/CCl; barrier 16.9 ± 0.5 kcal/mol  (addition)
2. C=CC(O)(Cl)OC; barrier 21.8 ± 0.5 kcal/mol  (addition)
3. CO/C(O)=C\CCl; barrier 39.3 ± 0.5 kcal/mol  (addition)
4. COC(=O)CCCl; barrier 42.6 ± 0.5 kcal/mol  (addition)
5. COC(=O)C(C)Cl; barrier 44.8 ± 0.5 kcal/mol  (addition)
6. C=C.COC(=O)Cl; barrier 67.5 ± 0.5 kcal/mol